Computed reactions, easiest found (gas phase, electronic energies; products apart)

product, barrier, reaction energy (kcal/mol)

From CN1CCSN1C(Cl)=C=S
CN(CC=S)/N=C(/Cl)C=S	35.6 ± 2.1	-3.8 ± 0.7
C=NCCS/N=C(/Cl)C=S	37.1 ± 0.8	-24.3 ± 0.7
C/N=C\CS/N=C(/Cl)C=S	46.3 ± 2.1	-22.8 ± 0.7
C=NC.C=[S+][N-]C(Cl)=C=S	48.1 ± 0.8	31.8 ± 0.7
C=NCCSNC(Cl)=C=S	49.5 ± 2.1	-7.3 ± 0.7
CN1[C@H]2CS[N+]1=C(Cl)[C@H]2[S-]	63.4 ± 2.1	27.6 ± 2.2